Calculated reaction energies (gas phase, no zero-point energy; products apart; machine-learned potential)

# C=CC(=S)C1NCCO1
→ [S-]C1=CC[NH+]2CCOC12: energy change 72 ± 3 kJ/mol
→ C/C=C(/[S-])C1=[NH+]CCO1: energy change -12 ± 3 kJ/mol
→ C1=NCCO1.CC=C=S: energy change 49 ± 3 kJ/mol
→ C=CC(=S)/C=N/CCO: energy change 6 ± 3 kJ/mol
→ C=C/C(S)=C1/NCCO1: energy change -45 ± 3 kJ/mol
→ C=C=C(S)C1NCCO1: energy change 56 ± 3 kJ/mol


# C[C@@H]1SN=N[C@@]1(O)CO
→ CC(SN=N)C(=O)CO: energy change 68 ± 3 kJ/mol
→ CC1SN=NC1=O.CO: energy change 70 ± 3 kJ/mol


# C1[SiH2]P1
→ C[PH]#[SiH]: energy change 88 ± 1 kJ/mol
→ C=[PH]=[SiH2]: energy change 157 ± 1 kJ/mol
→ C=P[SiH3]: energy change 24 ± 1 kJ/mol
→ C=[SiH]P: energy change 63 ± 1 kJ/mol
→ C[SiH]=P: energy change -22 ± 1 kJ/mol
→ [SiH3]C=P: energy change 28 ± 1 kJ/mol
→ C1[SiH]=P1.[H][H]: energy change 214 ± 1 kJ/mol